Calculated reaction path (gas phase, no zero-point energy; from a machine-learned potential, ±0.8 kcal/mol)

CC(C)(C)C(=O)C(F)(Cl)CO → C=O.CC(C)(C)/C(O)=C(\F)Cl (loss of formaldehyde)

Reactant (Å):
C -0.3 2.0 -0.4
C 0.3 0.7 -0.8
C -0.6 0.0 -1.9
C 1.7 0.9 -1.4
C 0.4 -0.3 0.3
O 1.4 -1.0 0.5
C -0.7 -0.6 1.3
F -2.0 -0.3 0.8
Cl -0.5 0.6 2.7
C -0.8 -2.0 1.9
O 0.3 -2.4 2.7
H 0.3 2.5 0.4
H -1.3 1.9 0.1
H -0.4 2.7 -1.2
H -0.2 -0.9 -2.2
H -0.6 0.7 -2.8
H -1.6 -0.1 -1.6
H 2.1 -0.0 -1.7
H 2.4 1.3 -0.6
H 1.6 1.6 -2.2
H -0.9 -2.6 1.0
H -1.7 -2.1 2.5
H 1.1 -2.2 2.1

Transition state (Å), 47.5 kcal/mol above it:
C -0.3 2.0 -0.7
C 0.2 0.6 -0.7
C -0.7 -0.3 -1.5
C 1.6 0.6 -1.4
C 0.4 0.1 0.7
O 1.5 -0.4 1.1
C -0.7 -0.0 1.6
F -1.9 0.4 1.2
Cl -0.5 0.2 3.3
C -0.7 -2.1 1.5
O 0.4 -2.5 1.8
H 0.4 2.7 -0.1
H -1.3 2.1 -0.3
H -0.3 2.4 -1.7
H -0.3 -1.3 -1.6
H -0.8 0.1 -2.6
H -1.7 -0.3 -1.1
H 2.0 -0.5 -1.4
H 2.3 1.2 -0.8
H 1.6 0.9 -2.4
H -1.0 -2.2 0.4
H -1.5 -2.0 2.2
H 1.2 -1.4 1.6

Product (Å), at 30.4 kcal/mol:
C -0.1 2.4 -0.6
C 0.0 0.9 -0.9
C -1.1 0.5 -1.8
C 1.3 0.6 -1.6
C -0.1 0.2 0.4
O 1.0 -0.6 0.7
C -1.1 0.2 1.3
F -2.2 1.0 1.1
Cl -1.2 -0.6 2.8
C 0.5 -3.7 2.3
O 1.3 -2.8 2.5
H 0.8 2.8 0.0
H -1.0 2.7 -0.1
H -0.0 3.0 -1.5
H -1.1 -0.6 -2.0
H -1.1 1.1 -2.7
H -2.1 0.7 -1.3
H 1.4 -0.4 -1.8
H 2.2 0.9 -1.0
H 1.4 1.2 -2.5
H 0.6 -4.7 2.7
H -0.5 -3.5 1.8
H 0.9 -1.2 1.5

Bond lengths, start to saddle to product (Å; atoms in order): C7–C10 1.53, 2.05, 4.33; O11–H23 0.96, 1.39, 1.96; O6–H23 2.05, 1.07, 0.97